[R]C=CC with methoxide (hydrogen transfer between molecules): calculated barriers for 5 substituents R (electronic energies, gas phase; relative to the pair in contact; products in contact; lowest routes found)

R = phenyl: C/C=C/c1ccccc1.C[O-] → C=C[CH-]c1ccccc1.CO

| R | barrier (kJ/mol) | reaction energy (kJ/mol) |
|---|---|---|
| H | 22 ± 1 | 7 ± 1 |
| silyl | 4 ± 2 | -41 ± 2 |
| vinyl | 7 ± 1 | -37 ± 1 |
| tert-butyl | 28 ± 2 | 8 ± 2 |
| phenyl | 8 ± 2 | -51 ± 2 |